Isomers, calculated energies in kJ/mol (gas phase, no zero-point energy; best shapes found; from a machine-learned potential)

| isomer | energy |
|---|---|
| O=C1N=C(F)OCS1 | 0 |
| N#COCSC(=O)F | 59 ± 2 |
| N#COCOC(F)=S | 128 ± 2 |

| isomer | energy |
|---|---|
| N/C(F)=C(/F)C(=S)S | 0 |
| N=C(F)C(F)C(=S)S | 10 ± 2 |
| FC1=C(S)SNC1F | 51 ± 2 |
| FC1=CNSC1(F)S | 74 ± 2 |
| F[C@H]1N[C@@]1(F)C(=S)S | 102 ± 2 |
| FC1=C([S-])[SH+]NC1F | 194 ± 2 |

| isomer | energy |
|---|---|
| C[C@]1(O)PCO[C@H]1N | 0 |
| CC(=O)C(N)OCP | 42 ± 2 |
| CC(O)(C=N)PCO | 43 ± 2 |
| C=P[C@](C)(O)[C@H](N)O | 44 ± 2 |
| C[C@@]1(O)[C@H](N)P1CO | 54 ± 2 |

| isomer | energy |
|---|---|
| C=C=C=C1CCSCC1C | 0 |
| C=C=C=C(CCS)C(=C)C | 65 ± 3 |
| C=C=C1CC(C)=C1CCS | 66 ± 3 |
| CC1=C(CCS)C#CCC1 | 134 ± 3 |

| isomer | energy |
|---|---|
| C=NSNC(C)CO | 0 |
| C/N=S1/NC(C)CO1 | 63 ± 2 |
| CC1CON(C)SN1 | 118 ± 2 |
| C/N=[S+]/NC(C)C[O-] | 271 ± 9 |
| CC1[CH-]O[NH+](C)SN1 | 424 ± 3 |

| isomer | energy |
|---|---|
| O=C1CSC(=O)CO1 | 0 |
| O=C1CSC(O)=CO1 | 63 ± 2 |
| O=C1COC(O)=CS1 | 72 ± 2 |
| O=CCSC(=O)C=O | 85 ± 2 |
| O=C=CSC(=O)CO | 105 ± 2 |
| O=CCOC(=O)C=S | 113 ± 2 |
| O=C=COC(=O)CS | 135 ± 2 |